Computed activation energies (electronic energies, gas phase; relative to separate molecules; closed-shell steps only; machine-learned potential)

Reactant: COC(=O)Br.O=C1CC(=O)S1
Product: COC(O)(Br)OC1=CC(=O)S1
Barrier: 186 ± 3 kJ/mol

Reactant: COC(=O)Br.O=C1CC(=O)S1
Product: COC(=O)CC(=O)SC(=O)Br
Barrier: 205 ± 3 kJ/mol

Reactant: COC(=O)Br.O=C1CC(=O)S1
Product: COC(=O)SC(=O)CC(=O)Br
Barrier: 209 ± 4 kJ/mol

Reactant: CNSCC(C)CS
Product: CC(C=S)CS.CN
Barrier: 237 ± 2 kJ/mol

Reactant: CNSCC(C)CS
Product: C=S.CCCSNC
Barrier: 347 ± 2 kJ/mol

Reactant: CNSCC(C)CS
Product: CCC(S)CSNC
Barrier: 398 ± 3 kJ/mol

Reactant: CC[C@H](C)[C@@](C)([SiH2]C)[SiH2]Cl
Product: C.C/C=C/C(C)([SiH2]C)[SiH2]Cl
Barrier: 371 ± 9 kJ/mol

Reactant: COS(=O)(=O)OC.F
Product: COS(=O)(O)(F)OC
Barrier: 178 ± 2 kJ/mol

Reactant: COS(=O)(=O)OC.F
Product: CO.COS(=O)(=O)F
Barrier: 240 ± 2 kJ/mol

Reactant: COS(=O)(=O)OC.F
Product: CF.COS(=O)(=O)O
Barrier: 256 ± 2 kJ/mol